Isomers by computed energy, kcal/mol (gas phase, electronic energies; best shapes found; machine-learned potential, ±0.6 kcal/mol)

isomer,energy
C/[N+]([O-])=C/CC(=O)O,0
C=[N+]([O-])CCC(=O)O,6
COC(=O)CCN=O,18
C[N+](=O)CCC(=O)[O-],35

isomer,energy
N[C@H](S)[C@H]1CCSN1,0
NSC/C=C\C(N)S,14
[NH3+][C@H]([S-])[C@H]1CCSN1,18

isomer,energy
CN=C=NCP(C)(C)(Cl)OC,0
COP(C)C/N=C(\Cl)N(C)C,2
C/N=C(\Cl)N(C)CP(C)OC,3

isomer,energy
CNC(=O)C12[CH-][S+]1O2,0
C/N=C(/O)C12[CH-][S+]1O2,16
C=N/C(O)=C1\CSO1,32

isomer,energy
C=CP(OC)/C(BC)=N\N,0
CB[C@]1(N=N)[C@@H](C)P1OC,5
CB/C(N=N)=P(=C/C)\OC,21

isomer,energy
COC[C@]1(OC)C[C@](C)(O)CO1,0
COCC(CC(C)=O)(OC)OC,8
COCC(/C=C(/C)O)(OC)OC,15
C=C(O)CC(COC)(OC)OC,19